Loss of formaldehyde: 13 computed examples (electronic energies, gas phase; closed-shell steps only; ±0.6 kcal/mol)

(barrier; kcal/mol)
CCC=C=C(NO)OCO → C=O.CC/C=C\C(=O)NO: 21.2
C/N=C/C(=C=O)NOC → C/N=C/C(=N)C=O.C=O: 24.8
C/N=C1\[BH2-][SH+]CC1CO → C=O.CNC1=CC[SH+][BH2-]1: 31.4
C/C(O)=C(/C)N(C)CO → C=O.CN/C(C)=C(\C)O: 39.1
OCC1C=C=COCC1 → C1=CCCOC=C1.C=O: 42.1
COC/C=[NH+]/COC → C=O.C=[NH+]CCOC: 43.7
O=C=C=C(CO)C(F)CO → C=O.O=CC#CC(F)CO: 53.2
COC/[O+]=C(\C)C/C=C\O → C/[O+]=C(\C)C/C=C\O.C=O: 63.9
COC/C=[NH+]/COC → C=C[NH2+]COC.C=O: 67.6
CC(=O)C#CC(C)C=O → C=CC#CC(C)=O.C=O: 76.9
CC(C)C(F)OCCO → C=O.COC(F)C(C)C: 88.6
C#CP(C)OCCN → C=O.CP=C=CCN: 91.7
C=N[C@@](C)(Cl)[C@H](CC)CO → C=NC(C)(Cl)CCC.C=O: 98.2